Computed reactant, transition state and product (electronic energies, gas phase; from a machine-learned potential, ±0.8 kcal/mol)

C=CC/C=C/N(C)COC(F)(F)F → CN(COC(F)(F)F)C1CC=CC1

Reactant (Å):
C 0.72 1.09 1.05
C 0.20 1.00 -0.18
N 0.77 0.36 -1.28
C 1.98 -0.41 -1.05
C -0.12 -0.16 -2.22
C 0.07 1.87 2.15
C -0.41 1.03 3.30
C -0.47 -0.30 3.32
O -0.74 -1.39 -1.69
C -1.62 -1.97 -2.50
F -1.08 -2.35 -3.67
F -2.10 -3.05 -1.91
F -2.65 -1.17 -2.81
H 1.65 0.59 1.29
H -0.75 1.48 -0.40
H 2.32 -0.82 -1.99
H 2.75 0.25 -0.65
H 1.82 -1.23 -0.34
H 0.40 -0.43 -3.14
H -0.92 0.55 -2.43
H -0.78 2.43 1.75
H 0.76 2.62 2.53
H -0.73 1.58 4.18
H -0.16 -0.88 2.46
H -0.83 -0.83 4.18

Transition state (Å), 69.1 kcal/mol above it:
C 0.79 1.50 0.95
C 0.22 0.55 0.08
N 0.93 0.12 -1.06
C 2.20 -0.56 -0.83
C 0.12 -0.50 -2.03
C 0.36 1.93 2.30
C -0.77 1.49 3.02
C -1.69 0.55 2.69
O -0.39 -1.77 -1.50
C -1.32 -2.37 -2.25
F -0.88 -2.67 -3.48
F -1.69 -3.49 -1.66
F -2.41 -1.61 -2.42
H 1.80 1.80 0.71
H -0.80 0.22 0.16
H 2.68 -0.75 -1.79
H 2.85 0.08 -0.24
H 2.07 -1.51 -0.30
H 0.70 -0.72 -2.92
H -0.74 0.13 -2.27
H 0.14 2.50 0.91
H 0.99 2.68 2.73
H -0.88 1.96 4.00
H -1.70 0.04 1.74
H -2.46 0.27 3.40

Product (Å), at -14.1 kcal/mol:
C 0.50 2.28 0.46
C -0.23 0.99 0.01
N 0.67 0.12 -0.74
C 1.78 -0.44 0.01
C 0.05 -0.77 -1.63
C 0.67 2.11 1.94
C -0.03 1.07 2.41
C -0.79 0.37 1.32
O -0.66 -1.85 -0.89
C -1.54 -2.53 -1.61
F -1.00 -3.10 -2.70
F -2.06 -3.50 -0.86
F -2.55 -1.77 -2.06
H 1.44 2.39 -0.08
H -1.05 1.23 -0.68
H 2.45 -0.95 -0.69
H 2.34 0.35 0.49
H 1.47 -1.16 0.77
H 0.80 -1.27 -2.25
H -0.69 -0.26 -2.24
H -0.10 3.16 0.23
H 1.27 2.78 2.54
H -0.07 0.77 3.44
H -1.86 0.58 1.41
H -0.69 -0.71 1.34

Changing bonds at start, saddle and product (Å; atoms numbered as listed): C6-H21 1.09, 1.52, 2.15; C1-H21 2.13, 1.19, 1.09; C2-C8 3.78, 3.23, 1.55


CCN(C)/C=C/OC(F)(F)F → C/N=C/COC(F)(F)F.C=C (loss of ethylene)

Reactant (Å):
C 1.60 -0.21 -0.20
C 0.29 -0.27 -0.35
N -0.45 0.95 -0.39
C -1.07 1.11 -1.70
C -1.47 0.98 0.66
O 2.50 -1.26 -0.14
C 2.06 -2.53 -0.22
F 3.11 -3.33 -0.13
F 1.21 -2.84 0.77
F 1.43 -2.79 -1.37
C -0.87 1.00 2.05
H 2.13 0.72 -0.10
H -0.26 -1.20 -0.44
H -0.30 1.12 -2.47
H -1.61 2.05 -1.73
H -1.77 0.29 -1.93
H -2.07 1.88 0.50
H -2.15 0.12 0.56
H -1.66 1.08 2.80
H -0.20 1.85 2.15
H -0.31 0.09 2.25

Transition state (Å), 53.8 kcal/mol above it:
C 1.42 -0.10 0.07
C 0.38 -0.13 -0.88
N -0.33 0.97 -1.00
C -1.44 0.88 -1.93
C -1.23 1.32 0.80
O 2.23 -1.22 0.34
C 1.65 -2.42 0.48
F 2.49 -3.23 1.08
F 0.52 -2.37 1.19
F 1.33 -2.97 -0.70
C -0.41 0.84 1.83
H 2.05 0.78 0.12
H 0.03 -1.08 -1.28
H -1.07 1.03 -2.95
H -2.16 1.67 -1.72
H -1.96 -0.08 -1.89
H -1.26 2.38 0.58
H -2.12 0.77 0.52
H -0.74 -0.04 2.37
H 0.14 1.56 2.42
H 0.60 0.25 1.13

Product (Å), at 11.1 kcal/mol:
C 1.30 -0.10 0.28
C 0.45 -0.04 -0.95
N 0.27 1.05 -1.55
C -0.59 1.04 -2.71
C -2.06 1.06 1.07
O 2.30 -1.13 0.16
C 2.02 -2.27 0.80
F 2.97 -3.15 0.53
F 1.95 -2.11 2.12
F 0.84 -2.80 0.42
C -1.75 0.79 2.34
H 1.84 0.84 0.39
H -0.01 -0.98 -1.27
H -0.03 1.39 -3.57
H -1.41 1.73 -2.55
H -1.00 0.04 -2.93
H -1.66 1.92 0.56
H -2.74 0.43 0.51
H -2.15 -0.07 2.85
H -1.08 1.43 2.90
H 0.69 -0.27 1.17

Changing bonds at start, saddle and product (Å; atoms numbered as listed): N3-C5 1.46, 2.04, 3.51; C11-H21 1.09, 1.36, 2.91; C1-H21 3.12, 1.39, 1.09